Calculated relative energies of isomers, kcal/mol (gas phase, no zero-point energy; best shapes found; ±0.5 kcal/mol)

| isomer | energy |
|---|---|
| CC(=O)CCC(C=O)CC(C)=O | 0.0 |
| CC(=O)CC[C@@H]1C=C(C)O[C@@H]1O | 3.3 |
| CC(=O)CC(C=O)C/C=C(/C)O | 6.2 |
| CC(=O)CCC(C=O)/C=C(/C)O | 10.6 |

| isomer | energy |
|---|---|
| C/N=C1\CCSC1 | 0.0 |
| C=NCC1CCS1 | 19.1 |
| CN1CC12CCS2 | 32.6 |
| CN1CC1CC=S | 33.7 |
| [CH2-]/[N+](C)=C1\CCS1 | 53.6 |

| isomer | energy |
|---|---|
| C/N=C/CC(=O)NC | 0.0 |
| C/N=C(/C)O/C=N/C | 19.0 |
| C=C(NC)O/C=N/C | 26.6 |

| isomer | energy |
|---|---|
| C[C@@H]1NCN[C@@]1(O)CN | 0.0 |
| C[C@H](NC=N)[C@@H](O)CN | 0.2 |
| C[C@@H]1NCNO[C@H]1CN | 39.8 |
| CC(/C=C/N)NCNO | 51.7 |
| C=N[C@@H](C)[C@H](CN)ON | 56.2 |